[R]C1C2C=CC12 (ring opening): calculated barriers against R (gas phase, electronic energies; lowest routes found; from a machine-learned potential, ±1.6 kcal/mol)

R = methylthio: CS[C@@H]1[C@H]2C=C[C@H]21 → CSC1C=CC=C1

| R | barrier relative to R = H (kcal/mol) | reaction energy (kcal/mol) |
|---|---|---|
| methylsulfinyl | -1.8 | -47.8 |
| acetoxy | -0.1 | -43.9 |
| H | 0.0 | -47.3 |
| difluoromethyl | 0.2 | -47.7 |
| trifluoromethyl | 0.4 | -46.5 |
| trifluoromethoxy | 0.4 | -42.7 |
| 2-hydroxyethyl | 0.4 | -48.4 |
| cyanomethyl | 0.4 | -46.0 |
| oxiranyl | 0.5 | -46.0 |
| acetamido | 0.5 | -45.2 |
| methyl | 0.5 | -45.2 |
| cyclobutyl | 0.7 | -45.6 |
| ethyl | 0.7 | -45.1 |
| hydroxymethyl | 0.8 | -45.7 |
| fluoromethyl | 0.8 | -46.3 |
| allyl | 0.8 | -45.4 |
| benzyl | 1.0 | -45.9 |
| amino | 1.0 | -42.8 |
| methylsulfonyl | 1.1 | -45.8 |
| aminomethyl | 1.3 | -46.1 |
| 4-fluorophenyl | 1.3 | -45.0 |
| vinyl | 1.3 | -45.8 |
| dimethylphosphino | 1.4 | -47.5 |
| 4-methylphenyl | 1.4 | -44.8 |
| 4-chlorophenyl | 1.4 | -44.9 |
| isopropenyl | 1.4 | -45.5 |
| carbamoyl | 1.4 | -45.4 |
| 4-(trifluoromethyl)phenyl | 1.5 | -44.9 |
| 2-furyl | 1.7 | -45.1 |
| methylthio | 1.7 | -46.0 |
| carboxymethyl | 1.7 | -46.2 |
| 4-methoxyphenyl | 1.8 | -45.0 |
| ethynyl | 1.8 | -43.6 |
| silyl | 1.9 | -50.7 |
| methoxycarbonyl | 1.9 | -43.6 |
| propynyl | 1.9 | -43.5 |
| formyl | 1.9 | -46.1 |
| acetyl | 2.1 | -45.2 |
(R = H: 28.2 kcal/mol)